Calculated barriers for different R in [R]COC(=S)CC=O (electronic energies, gas phase; products apart; closed-shell steps only; lowest routes found; machine-learned potential, ±3 kJ/mol)

R = dimethylamino: CN(C)COC(=S)CC=O → CN(C)CO.O=CC=C=S

R,barrier / kJ/mol,reaction energy / kJ/mol
acetamido,270,110
dimethylamino,282,108
H,294,123
isopropenyl,296,118
chloro,311,99